Computed reactions, easiest found (electronic energies, gas phase; products apart; ±0.3 kcal/mol)

reaction, barrier, reaction energy (kcal/mol)
C=CC/C=C(/C)CO >> C/C(=C/O)[C@H]1C[C@H]1C  42.5  -0.2
C=CC/C=C(/C)CO >> CC1=CCCCOC1  62.5  -9.7
C=CC/C=C(/C)CO >> C=C/C=C/C(=C)C.O  63.4  +1.5
C=CC/C=C(/C)CO >> C/C(=C/C1CC1)CO  68.9  +6.1
C=CC/C=C(/C)CO >> CC1=CC[C@H](C)[C@@H]1O  86.4  -22.5
C=CC/C=C(/C)CO >> CC1(CO)C=CCC1  98.4  -19.5